Isomers by computed energy, kJ/mol (electronic energies, gas phase; best shapes found; machine-learned potential, ±3 kJ/mol)

CC(C=O)c1ccc(F)cc1  0
C=C(CO)c1ccc(F)cc1  47
O[C@H]1C[C@H]1c1ccc(F)cc1  78
O=CC/C=C1/C=CC(F)=CC1  128
O=CC/C=C1\C=CC(F)=CC1  134